Easiest reactions found, calculated (electronic energies, gas phase; reactants and products apart; closed-shell steps only; ±0.02 eV)

From CN1OC1(F)S.CNC(Cl)N=O
  CN1OC1=S.CNC(Cl)N=O.F   barrier 1.08 eV, energy change 0.32 eV  (loss of hydrogen fluoride)

* * *

From CC1C[SiH2]C=C(N)S1
  C=CC[SiH2]CC(N)=S   barrier 1.95 eV, energy change 0.23 eV
  CC1C[SiH2]CC(=N)S1   barrier 2.54 eV, energy change -0.07 eV  ([1,3] hydrogen shift)
  CC1C[SiH2]C=C([NH-])[SH+]1   barrier 2.65 eV, energy change 2.32 eV  ([1,3] hydrogen shift)
  CC(S)C[SiH2]C=C=N   barrier 2.78 eV, energy change 1.00 eV
  C/C=C/[SiH2]CC(N)=S   barrier 2.85 eV, energy change 0.20 eV
  C/C=C\[SiH2]CC(N)=S   barrier 2.99 eV, energy change 0.22 eV
  CC1C[SiH2][C-]=C([NH3+])S1   barrier 3.05 eV, energy change 2.66 eV  ([1,3] hydrogen shift)

* * *

From CC[C@@](C)(S)O[C@H](C)ON
  C/C=C(/C)OC(C)ON.S   barrier 1.98 eV, energy change 0.87 eV  (loss of hydrogen sulfide)
  C/C=C(\C)S.CC(O)ON   barrier 2.94 eV, energy change 0.56 eV
  CC(ON)OC(C)(C)CS   barrier 3.38 eV, energy change -0.02 eV
  CC=O.CCC(C)=S.NO   barrier 4.14 eV, energy change 1.09 eV